Calculated barriers (electronic energies, gas phase; closed-shell steps only; machine-learned potential)

reactant: NC1(C2CO2)CC1
product: NC1(CC=O)CC1
barrier: 245 ± 9 kJ/mol

reactant: NC1(C2CO2)CC1
product: CC(=O)C1(N)CC1
barrier: 255 ± 9 kJ/mol

reactant: NC1(C2CO2)CC1
product: C=C[C@H](N)[C@@H]1CO1
barrier: 278 ± 2 kJ/mol

reactant: NC1(C2CO2)CC1
product: [O-]C1C[NH2+]C12CC2
barrier: 302 ± 2 kJ/mol

reactant: NC1(C2CO2)CC1
product: NC1COC12CC2
barrier: 334 ± 2 kJ/mol


reactant: C/C=N/C(C)(O)Cl
product: C/C=N/C(C)=O.Cl
barrier: 75 ± 2 kJ/mol

reactant: C/C=N/C(C)(O)Cl
product: CC(=O)Cl.CC=N
barrier: 165 ± 2 kJ/mol


reactant: CSC1(C)C=C(C)C1
product: C=C(C)/C=C(\C)SC
barrier: 139 ± 2 kJ/mol

reactant: CSC1(C)C=C(C)C1
product: C=S.CC1=CC(C)C1
barrier: 190 ± 2 kJ/mol


reactant: CC1=C(O)OCO1
product: CC(=C=O)OCO
barrier: 234 ± 1 kJ/mol

reactant: CC1=C(O)OCO1
product: C=C1OCOC1=O.[H][H]
barrier: 240 ± 1 kJ/mol

reactant: CC1=C(O)OCO1
product: CC1OCOC1=O
barrier: 249 ± 1 kJ/mol

reactant: CC1=C(O)OCO1
product: CC1=[O+][CH-]OC1O
barrier: 280 ± 1 kJ/mol


reactant: CSC1(CCl)C=CC1
product: C=C/C=C(\CCl)SC
barrier: 127 ± 2 kJ/mol

reactant: CSC1(CCl)C=CC1
product: C=S.ClCC1=CCC1
barrier: 186 ± 2 kJ/mol


reactant: CC[C@H](O)[C@H](C)C(C)(C)O
product: CC(C)=O.CCC(O)CC
barrier: 377 ± 2 kJ/mol

reactant: CC[C@H](O)[C@H](C)C(C)(C)O
product: C=C(C)O.CCC(O)CC
barrier: 470 ± 2 kJ/mol